Computed activation energies (gas phase, no zero-point energy; relative to separate molecules; machine-learned potential, ±0.9 kcal/mol)

Reactant: CC=C=CN=O.Cc1coc(Cl)n1
Product: C/C=C1\C=NO[C@@]2(C)N=C(Cl)O[C@@H]12
Barrier: 18.7 kcal/mol

Reactant: CC=C=CN=O.Cc1coc(Cl)n1
Product: C=C1N=C(Cl)O[C@@H]1[C@H](C)/C=C\N=O
Barrier: 36.2 kcal/mol

Reactant: CC=C=CN=O.Cc1coc(Cl)n1
Product: C=C1N=C(Cl)O[C@@H]1[C@H](C)/C=C/N=O
Barrier: 40.6 kcal/mol

Reactant: CC=C=CN=O.Cc1coc(Cl)n1
Product: C[C@@H](C#CN=O)[C@@]1(C)COC(Cl)=N1
Barrier: 48.2 kcal/mol

Reactant: CC=C=CN=O.Cc1coc(Cl)n1
Product: CC(=C=CN=O)[C@@H]1O[C@@H](Cl)N=C1C
Barrier: 53.4 kcal/mol